Isomers by computed energy, eV (gas phase, no zero-point energy; best shapes found; ±0.016 eV)

CC1(CBr)SCC1=O  0.00
CC1(C(=O)CBr)CS1  0.07
C=C(OBr)C1(C)CS1  2.10
C=C(CS)C(=C)OBr  2.26

C=C(C=C=O)C(C)=O  0.00
CC(=O)C(C)=C=C=O  0.75
C=C(C#CO)C(C)=O  1.52
CC1=C2CC2=C(O)O1  2.77
CC12CC1=C=C(O)O2  3.85